Calculated reactions (gas phase, electronic energies; relative to separate molecules; from a machine-learned potential, ±0.8 kcal/mol)

CC(C)C(O)=S.O=C1OCO1
  CC(C)C1(O)OCOC(=O)S1   barrier 44.9 kcal/mol